Calculated reaction path (gas phase, electronic energies; machine-learned potential, ±0.6 kcal/mol)

O=C1O[C@@]2(Br)NC[C@@H]12 → BrC1=CCN1.O=C=O (retro-[2+2] cycloaddition)

Reactant (Å):
O -2.52 -1.03 0.02
C -1.38 -0.79 -0.17
O -0.75 -0.62 -1.39
C 0.55 -0.44 -0.74
Br 1.82 -1.64 -1.49
N 0.95 0.90 -0.53
C 0.15 1.00 0.71
C -0.13 -0.52 0.63
H 0.78 1.55 -1.29
H 0.75 1.31 1.56
H -0.75 1.62 0.64
H 0.15 -1.17 1.45

Transition state (Å), 20.7 kcal/mol above it:
O -2.12 -1.01 -1.42
C -1.38 -0.84 -0.46
O -1.05 -1.56 0.52
C -0.03 0.50 1.00
Br -0.69 0.76 2.68
N 1.21 0.30 0.66
C 0.91 0.28 -0.79
C -0.58 0.51 -0.38
H 2.00 0.00 1.22
H 1.41 1.08 -1.32
H 1.10 -0.70 -1.23
H -1.08 1.40 -0.75

Product (Å), at -11.0 kcal/mol:
O -2.63 -1.43 -0.47
C -1.58 -1.80 -0.16
O -0.54 -2.20 0.16
C -0.05 0.85 0.82
Br -1.03 0.93 2.40
N 1.29 0.42 0.72
C 1.12 0.62 -0.77
C -0.27 1.15 -0.47
H 1.45 -0.54 0.99
H 1.84 1.34 -1.16
H 1.15 -0.31 -1.32
H -1.03 1.68 -1.02

Bond lengths, start to saddle to product (Å; atoms in order): C2-C8 1.51, 1.58, 3.25; O3-C4 1.46, 2.35, 3.15


C=C(CO)C([SiH3])CC → C=C1CO[SiH2]C1CC.[H][H] (loss of hydrogen)

Reactant (Å):
C 0.11 0.40 1.92
C -0.41 -0.16 0.83
C -1.60 -1.07 0.96
O -2.65 -0.54 0.16
C 0.07 0.06 -0.58
Si -1.04 1.32 -1.47
C 1.55 0.47 -0.69
C 2.50 -0.61 -0.18
H 0.98 1.04 1.88
H -0.32 0.22 2.90
H -1.33 -2.07 0.61
H -1.91 -1.15 2.01
H -3.26 -1.25 -0.06
H -0.06 -0.88 -1.12
H -0.16 2.14 -2.34
H -1.71 2.22 -0.51
H -2.04 0.67 -2.34
H 1.77 0.69 -1.73
H 1.72 1.40 -0.15
H 2.32 -0.84 0.87
H 2.38 -1.53 -0.76
H 3.54 -0.29 -0.28

Transition state (Å), 40.1 kcal/mol above it:
C -1.18 -1.71 0.69
C -0.92 -0.42 0.51
C -1.63 0.65 1.30
O -0.61 1.50 1.83
C 0.17 0.20 -0.31
Si 0.97 1.51 0.80
C 1.17 -0.74 -0.98
C 0.63 -1.40 -2.24
H -0.65 -2.48 0.14
H -1.93 -2.04 1.39
H -2.29 1.25 0.65
H -2.22 0.25 2.11
H -0.31 2.64 1.49
H -0.32 0.81 -1.09
H 1.88 1.05 1.87
H 1.88 2.19 -0.17
H 0.46 3.16 1.11
H 2.07 -0.18 -1.24
H 1.47 -1.50 -0.26
H -0.29 -1.95 -2.05
H 1.35 -2.09 -2.67
H 0.40 -0.64 -3.00

Product (Å), at -11.8 kcal/mol:
C -1.19 -1.73 0.69
C -0.84 -0.47 0.43
C -1.46 0.71 1.14
O -0.42 1.62 1.51
C 0.31 -0.01 -0.44
Si 1.01 1.25 0.77
C 1.22 -1.09 -1.02
C 0.61 -1.80 -2.22
H -0.73 -2.57 0.20
H -1.97 -1.94 1.41
H -2.16 1.24 0.48
H -2.00 0.39 2.03
H -0.47 4.23 1.73
H -0.10 0.60 -1.25
H 1.99 0.65 1.71
H 1.61 2.45 0.17
H -0.33 4.96 1.69
H 2.17 -0.64 -1.32
H 1.46 -1.81 -0.23
H -0.34 -2.26 -1.98
H 1.28 -2.58 -2.60
H 0.44 -1.09 -3.03

Changing bonds at start, saddle and product (Å; atoms numbered as listed): O4-H13 0.96, 1.23, 2.62; Si6-H17 1.47, 1.75, 4.05; O4-Si6 2.95, 1.88, 1.65; H13-H17 3.22, 1.00, 0.74


N=N[C@@H]1CCCO[C@@H]1Cl → N/N=C1/CCCOC1Cl ([1,3] hydrogen shift)

Reactant (Å):
N -3.01 -0.76 -0.59
N -1.95 -1.14 -0.08
C -0.87 -0.17 -0.30
C 0.44 -0.89 -0.57
C 1.56 0.15 -0.68
C 1.57 1.04 0.55
O 0.30 1.65 0.76
C -0.75 0.77 0.91
Cl -0.59 -0.20 2.44
H -3.71 -1.48 -0.38
H -1.14 0.48 -1.14
H 0.64 -1.58 0.26
H 0.36 -1.47 -1.48
H 2.53 -0.35 -0.77
H 1.42 0.76 -1.56
H 1.84 0.46 1.44
H 2.27 1.86 0.45
H -1.65 1.35 1.03

Transition state (Å), 65.5 kcal/mol above it:
N -2.81 -0.44 -0.72
N -1.91 -1.18 -0.20
C -0.78 -0.36 -0.26
C 0.56 -1.00 -0.52
C 1.60 0.11 -0.67
C 1.56 1.03 0.53
O 0.25 1.57 0.75
C -0.74 0.62 0.88
Cl -0.49 -0.29 2.50
H -3.77 -0.66 -0.42
H -1.93 0.45 -0.96
H 0.83 -1.66 0.31
H 0.51 -1.61 -1.43
H 2.60 -0.31 -0.77
H 1.38 0.69 -1.58
H 1.87 0.50 1.43
H 2.19 1.90 0.40
H -1.68 1.13 1.05

Product (Å), at -6.8 kcal/mol:
N -2.96 -0.40 -0.11
N -1.77 -0.98 -0.54
C -0.68 -0.40 -0.19
C 0.63 -1.04 -0.53
C 1.71 -0.00 -0.78
C 1.68 1.02 0.33
O 0.42 1.69 0.35
C -0.67 0.89 0.57
Cl -0.82 0.46 2.37
H -3.70 -1.05 -0.30
H -2.94 -0.19 0.88
H 0.93 -1.66 0.32
H 0.48 -1.71 -1.38
H 2.69 -0.47 -0.83
H 1.54 0.51 -1.73
H 1.85 0.55 1.31
H 2.42 1.81 0.20
H -1.55 1.48 0.37

Changing bonds at start, saddle and product (Å; atoms numbered as listed): C3-H11 1.09, 1.57, 2.51; N1-H11 2.31, 1.28, 1.02